[1,3] hydrogen shift: 23 computed examples (gas phase, no zero-point energy; closed-shell steps only)

barrier, reaction energy in kJ/mol
C=C(O)C(C)(N)C(=C)OCC | C=C(OCC)C(C)(N)C(C)=O | 249 ± 3 | -46 ± 3
CCC(=C=O)C(N)=O | CCC(=C=O)C(=N)O | 188 ± 2 | 47 ± 2
CC(C)C(=CN)C(C)C | CC(C)C(C=N)C(C)C | 290 ± 3 | -7 ± 3
CC(C)(F)CN(N)S | CC(C)(F)CN([NH3+])[S-] | 123 ± 2 | 80 ± 2
C=C(S)C#CC(=S)CC | CCC(=S)C#CC(C)=S | 237 ± 3 | -14 ± 3
CC=C=N/C=C\C(C)O | C=C/C=N\C=C/C(C)O | 325 ± 3 | -33 ± 3
C=C[SiH](C=C)OCCl | C=C/[Si](=C/C)OCCl | 325 ± 2 | 89 ± 2
CC(=O)COC(C)O | C=C(O)COC(C)O | 309 ± 1 | 49 ± 1
CN[C@@H]1C[C@]1(F)C(C)=O | C=C(O)[C@@]1(F)C[C@H]1NC | 300 ± 3 | 45 ± 3
CC=C=C(CC)C(N)CBr | CC=C=C(CC)C([NH3+])[CH-]Br | 270 ± 3 | 249 ± 3
CC(C=N)OC(N)=C=NO | CC(C=N)OC(=N)/C=N\O | 179 ± 3 | -128 ± 3
CC[N+](C)(C)CNC(C)=O | C=C(O)NC[N+](C)(C)CC | 308 ± 3 | 98 ± 3
CC1=COCC(N)C1=S | CC1=COCC(N)=C1S | 279 ± 3 | 16 ± 3
COC(=N)CC(C)O | CO/C(N)=C/C(C)O | 313 ± 2 | 65 ± 2
CNC(=O)CC#CNO | C/N=C(/O)CC#CNO | 209 ± 3 | 70 ± 3
N/N=C1\CNSC1 | NNC1=CSNC1 | 315 ± 2 | 38 ± 2
C=C(C#CCC)C(C)=O | C=C(O)C(=C)C#CCC | 290 ± 2 | 43 ± 2
C=C(NO)C(C)CO | C/C(=N/O)C(C)CO | 228 ± 2 | -58 ± 2
C=C(N)CC(=N)O | CC(=N)CC(=N)O | 275 ± 2 | -13 ± 2
F/C=C(\F)CCl | FC/C(F)=C/Cl | 293 ± 2 | -5 ± 2
CC(C=S)/N=C(\F)SO | CC(=C\S)/N=C(\F)SO | 250 ± 3 | -13 ± 3
CCCC(C)=C=C(F)C(C)=S | C=C(S)C(F)=C=C(C)CCC | 253 ± 3 | 21 ± 3
C=C(N)[C@@H](C)[C@@H](C)O | CC(=N)[C@@H](C)[C@@H](C)O | 287 ± 2 | -23 ± 2